Calculated reactions, lowest barriers found (gas phase, no zero-point energy; reactants and products apart; closed-shell steps only; from a machine-learned potential)

COC.Cl
1. CCl.CO; activation energy 55 ± 1 kcal/mol, ΔE -3 ± 1 kcal/mol
2. COCCl.[H][H]; activation energy 66 ± 1 kcal/mol, ΔE +14 ± 1 kcal/mol
COC[N+](=O)[O-].Cl
1. COCCl.O=NO; activation energy 32 ± 1 kcal/mol, ΔE -1 ± 1 kcal/mol
2. COCN=O.OCl; activation energy 62 ± 2 kcal/mol, ΔE +39 ± 1 kcal/mol
COCc1ccc(Cl)cc1.Cl
1. CO.ClCc1ccc(Cl)cc1; activation energy 41 ± 1 kcal/mol, ΔE -2 ± 1 kcal/mol
2. COCC1=CC=C(Cl)CC1Cl; activation energy 47 ± 1 kcal/mol, ΔE +12 ± 1 kcal/mol
3. COCC1C=CC(Cl)(Cl)C=C1; activation energy 48 ± 1 kcal/mol, ΔE +18 ± 1 kcal/mol
4. COCC1(Cl)C=CC(Cl)=CC1; activation energy 49 ± 1 kcal/mol, ΔE +14 ± 1 kcal/mol
5. COC[C@@H]1C=CC(Cl)=C[C@H]1Cl; activation energy 49 ± 1 kcal/mol, ΔE +15 ± 1 kcal/mol
6. COCC1=CC=C(Cl)C(Cl)C1; activation energy 50 ± 1 kcal/mol, ΔE +13 ± 1 kcal/mol
7. COCC1=CCC(Cl)(Cl)C=C1; activation energy 51 ± 1 kcal/mol, ΔE +16 ± 1 kcal/mol
COCCC(=O)O.Cl
1. COCCC(O)(O)Cl; activation energy 26 ± 1 kcal/mol, ΔE +7 ± 1 kcal/mol
2. COCCC(=O)Cl.O; activation energy 33 ± 1 kcal/mol, ΔE +9 ± 1 kcal/mol